Computed activation energies (gas phase, electronic energies; machine-learned potential, ±0.8 kcal/mol)

NN1SC(F)C/C1=N\C(=O)F
* NN1SC(F)C=C1/N=C(\O)F, barrier 34.2 kcal/mol  ([1,5] hydrogen shift)
* N=N[C@]1(NC(=O)F)C[C@H](F)S1, barrier 34.7 kcal/mol
* F.Nn1scc/c1=N\C(=O)F, barrier 51.7 kcal/mol  (loss of hydrogen fluoride)